Loss of hydrogen: 6 computed examples (gas phase, electronic energies; products apart; closed-shell steps only; machine-learned potential)

(barrier, reaction energy; kJ/mol)
- C[C@H](O[SiH3])[C@@](N)(C[SiH3])N=O → C[C@@H]1O[SiH2]N[C@]1(C[SiH3])N=O.[H][H]: 214 ± 3, -7 ± 3
- [SiH3]CN1CCCNC1=S → S=C1NCC2CN1C[SiH2]2.[H][H]: 382 ± 3, +110 ± 3
- CN(S)CC(O)=C=N → CN(S)CC(=O)C#N.[H][H]: 279 ± 3, +5 ± 2
- COCOC=O → O=C1COCO1.[H][H]: 437 ± 1, +66 ± 1
- NC[SiH2]SCO → NC[SiH]1OCS1.[H][H]: 190 ± 2, -7 ± 2
- CC(C)[C@H](C)[C@@H](C)N=N → CC(=[N+]=[N-])C(C)C(C)C.[H][H]: 236 ± 3, +122 ± 3